Calculated reaction energies (gas phase, electronic energies; closed-shell steps only; machine-learned potential, ±0.02 eV)

C=C1O[C@H](C)[C@@H]1Br

| product | reaction energy (eV) |
|---|---|
| C=CO/C(C)=C/Br | +0.17 |